Computed activation energies (gas phase, electronic energies; closed-shell steps only)

**FC(F)CCC(Br)Br**
- Br.FC(F)C/C=C/Br: barrier 237 ± 2 kJ/mol  (loss of hydrogen bromide)
- Br.FC(F)C/C=C\Br: barrier 246 ± 2 kJ/mol  (loss of hydrogen bromide)
- F.F/C=C\CC(Br)Br: barrier 290 ± 2 kJ/mol  (loss of hydrogen fluoride)
- F.F/C=C/CC(Br)Br: barrier 295 ± 2 kJ/mol  (loss of hydrogen fluoride)
- FC(F)CC(Br)CBr: barrier 311 ± 2 kJ/mol
- FCC(F)CC(Br)Br: barrier 450 ± 2 kJ/mol

**CCC(C)(N)COC**
- C=C(CC)COC.N: barrier 303 ± 2 kJ/mol  (loss of ammonia)
- C/C=C(/C)COC.N: barrier 317 ± 2 kJ/mol  (loss of ammonia)
- C=C(N)CC.COC: barrier 349 ± 9 kJ/mol
- C.CCC(=N)COC: barrier 357 ± 9 kJ/mol  (loss of methane)
- CCC(N)(CC)OC: barrier 372 ± 2 kJ/mol
- CC.COCC(C)=N: barrier 420 ± 2 kJ/mol  (loss of ethane)
- CCC(C)=N.COC: barrier 428 ± 2 kJ/mol